Calculated reactions, lowest barriers found (gas phase, no zero-point energy; products apart; machine-learned potential)

From CC[B-]1(C)[SH+]N=C1NC
→ CCB(C)S.CNC#N: activation energy 1.38 ± 0.03 eV, ΔE = -0.50 ± 0.03 eV
→ CC[B-]1(C)SN/C1=[NH+]\C: activation energy 1.55 ± 0.03 eV, ΔE = -0.37 ± 0.03 eV
→ CCB(C)/C(=N\C)NS: activation energy 2.13 ± 0.03 eV, ΔE = 0.37 ± 0.03 eV
→ CCB(C)S/N=C/NC: activation energy 2.68 ± 0.03 eV, ΔE = -0.78 ± 0.03 eV
→ C.CCB1/C(=N\S)N1C: activation energy 2.93 ± 0.03 eV, ΔE = 1.05 ± 0.03 eV

* * *

From C=CC1=C/C(=C(/C)N)CNO1
→ C=CC(=O)/C=C1\CNC1(C)N: activation energy 1.41 ± 0.09 eV, ΔE = -0.80 ± 0.03 eV
→ C.C=CC1=CC(=C=N)CNO1: activation energy 4.63 ± 0.03 eV, ΔE = 1.27 ± 0.03 eV

* * *

From C[BH2-]/[O+]=C(C)/C=C/[SiH3]
→ CBOC(C)/C=C/[SiH3]: activation energy 0.61 ± 0.02 eV, ΔE = -1.64 ± 0.02 eV

* * *

From C/N=C(/O)C(O)C(C)C
→ CNC(=O)C(O)C(C)C: activation energy 1.37 ± 0.03 eV, ΔE = -0.69 ± 0.03 eV